Isomers, calculated energies in kJ/mol (electronic energies, gas phase; best shapes found; ±3 kJ/mol)

isomer,energy
C=C(O)C([SiH3])[SiH2]F,0
CC(=O)C(F)([SiH3])[SiH3],204
O/C(C[SiH3])=C(\F)[SiH3],226
C=C(O)C(F)([SiH3])[SiH3],263
CC(=[OH+])C(F)([SiH2-])[SiH3],367

---

isomer,energy
C[C@]12N[C@@]1(C(O)=S)CNS2,0
CNC1(O)SNCC1=C=S,68
CC12NOC(S)=C1CNS2,154
CC1(NO)SNCC1=C=S,185
C/C(=N/O)C(=C=S)CNS,201

---

isomer,energy
CCOC(C)/C(N)=P\C,0
CCO[C@]1(C)[C@H](N)P1C,27
CCOC(C)(C=N)PC,30
CC[OH+][C-](C)P(C)C=N,298

---

isomer,energy
C/C=C/C(C)=N/[SiH2]O,0
CC1=CC(C)N1[SiH2]O,56
CC1=NC(C[SiH2]O)C1,73
CC1=[N+]([SiH2][O-])C(C)C1,106

---

isomer,energy
C=C(/C=C/OC)C[SiH3],0
C/C(=C/C1CO1)C[SiH3],24
COC1C=C(C[SiH3])C1,47

---

isomer,energy
CC[C@H]1[C@@H](C)SC[C@@]1(F)Cl,0
CCC1(CC)SCC1(F)Cl,54
CC/C(=C(\F)CS)C(C)Cl,75
C/C=C(/CC)C(F)(Cl)CS,83